Computed activation energies (gas phase, electronic energies; closed-shell steps only; ±0.6 kcal/mol)

Reactant: NC(=O)CC(=O)OO
Product: NC1(O)CC(=O)OO1
Barrier: 38.9 kcal/mol

Reactant: NC(=O)CC(=O)OO
Product: N=C(O)CC(=O)OO
Barrier: 47.5 kcal/mol

Reactant: NC(=O)CC(=O)OO
Product: C=C(O)OO.N=C=O
Barrier: 55.0 kcal/mol

Reactant: NC(=O)CC(=O)OO
Product: N/C(O)=C\C(=O)OO
Barrier: 55.5 kcal/mol

Reactant: NC(=O)CC(=O)OO
Product: O=C1CC(=O)N1.OO
Barrier: 68.4 kcal/mol

Reactant: NC(=O)CC(=O)OO
Product: NC(=O)/C=C(\O)OO
Barrier: 72.1 kcal/mol

Reactant: NC(=O)CC(=O)OO
Product: CC(=O)OO.N=C=O
Barrier: 83.2 kcal/mol

---

Reactant: O=C(Cc1ccc(F)cc1)OO
Product: OOC1=C[C@@H]2C=CC(F)=C[C@H]2O1
Barrier: 100.4 kcal/mol